Isomers by computed energy, kJ/mol (gas phase, no zero-point energy; best shapes found; from a machine-learned potential, ±1.3 kJ/mol)

isomer,energy
C=C(C=O)CC(C)C,0
C=C(C)CC(C)C=O,13
C=C1COCC(C)C1,15
C[C@]12COC[C@H](C1)C2,46
C=CCOCC(=C)C,110
CC(CO)CC1=CC1,194
C1C[C@@H]2COC[C@@H]1C2,335